Loss of propene: 6 computed examples (electronic energies, gas phase; products apart; closed-shell steps only; machine-learned potential, ±0.6 kcal/mol)

barrier, reaction energy in kcal/mol
C=CC(C/C=N/N)CCC>>C/C=C/C/C=N/N.C=CC  59.9  +22.0
C=CC[C@H](O)S[C@@H](C)F>>C=CC.CC(F)SC=O  92.5  +8.6
C=CCC(C)CSCO>>C=CC.C=CCSCO  63.6  +22.7
C=C(C)P(N)/N=C/C>>C/C=N/P=N.C=CC  82.5  +28.4
CCCPC=C1CC1>>C=CC.P=CC1CC1  44.3  +14.6
C=CCC(C)CSCO>>C/C=C/SCO.C=CC  57.9  +22.1